Isomers, calculated energies in kcal/mol (gas phase, no zero-point energy; best shapes found; ±0.6 kcal/mol)

C[C@@H]1C[C@](C)(Cl)C[SiH2]1  0.0
C[C@@H]1C[C@](C)(Cl)[Si@H]1C  8.9
C=C(Cl)CC(C)[SiH2]C  15.3

---

COC(C)N(C)C=O  0.0
COC1COCN1C  21.9
CN(C)COCC=O  24.6
[CH]N(C)C(CO)OC  61.9